Computed activation energies (gas phase, no zero-point energy; relative to separate molecules; closed-shell steps only)

product, barrier (kJ/mol)

From C#N.CC(C)(C)C[Si](C)(C)Cl
CC(C)(C)C(C=N)[Si](C)(C)Cl	387 ± 3  (addition)
From C[Si](C)(Cl)CB(O)O.FB(F)F
C[Si](C)(Cl)CB(F)F.OB(O)F	152 ± 4
C[Si](C)(Cl)C(B(O)O)B(F)F.F	232 ± 4
From CCCC=C=C=C=O
CC/C=C/C#CC=O	234 ± 2  ([1,5] hydrogen shift)
C[C@H]1C[C@@H]1C#CC=O	293 ± 1
C[C@H]1C[C@H]1C#CC=O	293 ± 1
From CCOC(S)C(C)=C=N
CCO[C@H]1S[C@@]1(C)[C]N	138 ± 3
CC(=C=N)C=S.CCO	164 ± 3  (loss of ethanol)
CCO/C=C(/C)C#N.S	185 ± 3  (loss of hydrogen sulfide)
C/C(C#N)=C/S.CCO	195 ± 3  (loss of ethanol)
CC=C=N.CCOC=S	201 ± 3
C/C(C=N)=C\S.CC=O	205 ± 3  (loss of acetaldehyde)
CCO[C@H](S)[C@@]1(C)C=N1	272 ± 3
From C=NC1(O)CN1
C=NC(=O)CN	168 ± 2
C=N[C-](O)[NH+]=C	187 ± 9  (ring opening)
C=[NH+]C1([O-])CN1	192 ± 2  ([1,3] hydrogen shift)
C/N=C(/O)C=N	197 ± 9
C=NC1=NC1.O	282 ± 2  (loss of water)
From CC/C(=C/CC(O)O)[SiH](C)C
CC/C(=C/CC=O)[SiH](C)C.O	195 ± 3  (loss of water)
CC/C(=C/CCO)[Si](C)(C)O	292 ± 3
C/C=C(/CC)[SiH](C)C.O=CO	339 ± 3  (loss of formic acid)